Addition, calculated barrier and reaction energy (electronic energies, gas phase; relative to the pair in contact)

barrier, reaction energy in kJ/mol
C=CC=O.[C-]#N | [CH2-]C(C#N)C=O | 137 ± 2 | 130 ± 2
C=C(C)/C=C/C=O.[F-] | C=C(C)C(F)/C=C\[O-] | 50 ± 2 | -7 ± 2
O=C/C=C\c1ccc(Cl)cc1.[F-] | [O-]/C=C/C=C1\C=CC(Cl)=CC1F | 55 ± 4 | 18 ± 4
Cc1ccc(/C=C/C=O)cc1.[OH-] | Cc1ccc(C(O)/C=C/[O-])cc1 | 30 ± 2 | -62 ± 2
C=C[O-].CC(C)/C=C\C=O | C=COC(/C=C/[O-])C(C)C | 60 ± 2 | -6 ± 2
C[O-].O=C/C=C/Oc1ccccc1 | COC([O-])/C=C/Oc1ccccc1 | 46 ± 2 | 2 ± 2